Computed reactions, easiest found (electronic energies, gas phase; relative to the pair in contact; products in contact; closed-shell steps only; ±0.5 kcal/mol)

From C=CCCO.[Cl-]
* C=CCCCl.[OH-], barrier 83 kcal/mol; ΔE 43 kcal/mol